Computed reactions and their energies (electronic energies, gas phase; products apart; closed-shell steps only; machine-learned potential)

CP/[CH:2]=C\C(O)=[CH2:1]>>CP[CH:2]1C=C(O)[CH2:1]1
formed C1-C2
ΔE 9.6 ± 0.5 kcal/mol

C[PH:3]/[CH:2]=C\C(O)=[CH2:1]>>C[P:3]1[CH2:1]C(O)=C[CH2:2]1
broken P3-H4; formed C1-P3, C2-H4
ΔE -21.7 ± 0.5 kcal/mol


NC1(C(=[O:1])[CH2:2]O)CCC1>>NC1(/C([OH:1])=[CH:2]\O)CCC1
broken C2-H3; formed O1-H3
ΔE 10.3 ± 0.6 kcal/mol

NC1([C:1](=O)[CH2:2][OH:3])CCC1>>NC1([CH:1]=O)CCC1.[CH2:2]=[O:3]
broken C1-C2, O3-H4; formed C1-H4
ΔE 25.3 ± 0.6 kcal/mol


C[C@@H]1C[C@@H](C)[C@@H:3](C)[C@H:1]1[NH2:2]>>C[C@H](C[C@@H](C)[CH2:3]C)[CH:1]=[NH:2]
broken C1-C3, N2-H4; formed C3-H4
ΔE 9.7 ± 0.6 kcal/mol


C(=C1\[SiH2]CCC[CH2:3]1)/[S:2][CH3:1]>>C(C1=[CH:3]CCC[SiH2]1)=[S:2].[CH4:1]
broken C1-S2, C3-H4; formed C1-H4
ΔE 12.5 ± 0.6 kcal/mol


CO/C(=C/C=[O:2])[OH:1]>>COC(/C=C\[OH:2])=[O:1]
broken O1-H3; formed O2-H3
ΔE -10.9 ± 0.3 kcal/mol

C[O:1]/[C:2](=C/C=O)[OH:3]>>C[OH:1].O=CC=[C:2]=[O:3]
broken O1-C2, O3-H4; formed O1-H4
ΔE 27.3 ± 0.3 kcal/mol

O/[C:2](=C\C=[O:3])O[CH3:1]>>O[C:2]1(/C=C\[OH:3])O[CH2:1]1
broken C1-H4; formed C1-C2, O3-H4
ΔE 24.9 ± 0.3 kcal/mol

O=C/[CH:3]=C(\O)[O:2][CH3:1]>>O=C[CH:3](C(O)=[O:2])[CH3:1]
broken C1-O2; formed C1-C3
ΔE -17.3 ± 0.3 kcal/mol


C=C(C([NH2:1])=[S:2])C(C)CC>>C=C(C(=[NH:1])[SH:2])C(C)CC
broken N1-H3; formed S2-H3
ΔE 11.6 ± 0.6 kcal/mol

C[CH:2](C(C(N)=S)=[CH2:1])[CH2:3][CH3:4]>>C/[CH:2]=C(/C(N)=S)[CH3:1].[CH2:3]=[CH2:4]
broken C2-C3, C4-H5; formed C1-H5
ΔE 24.8 ± 0.6 kcal/mol

CCC(C)[C:2](C([NH2:3])=[S:4])=[CH2:1]>>CC[C@@H](C)[C@@:2]1([CH3:1])C(=[NH:3])[S:4]1
broken N3-H5; formed C1-H5, C2-S4
ΔE 12.9 ± 0.6 kcal/mol

CCC(C)[C:2](C([NH2:3])=[S:4])=[CH2:1]>>CC[C@@H](C)[C@:2]1([CH3:1])C(=[NH:3])[S:4]1
broken N3-H5; formed C1-H5, C2-S4
ΔE 12.9 ± 0.6 kcal/mol

CC[CH:4](C)C(=[CH2:1])[C:2](N)=[S:3]>>CC/[C:4](C)=C1/[CH2:1][C:2]1(N)[SH:3]
broken C4-H5; formed C1-C2, S3-H5
ΔE 35.5 ± 0.6 kcal/mol